Computed reactions, easiest found (electronic energies, gas phase; relative to separate molecules; products apart, ions in contact; closed-shell steps only)

From CN(C)CN=C=N

| product | barrier (kcal/mol) | reaction energy (kcal/mol) | kind |
|---|---|---|---|
| C[NH+](C)CN=C=[N-] | 33.5 ± 0.5 | 17.8 ± 0.5 | [1,5] hydrogen shift |
| CN(C)CNC#N | 34.4 ± 0.5 | -3.6 ± 0.5 | [1,3] shift of a group |
| C=NC(=N)N(C)C | 46.0 ± 0.5 | -2.6 ± 0.5 | [1,3] shift of a group |
| C=NC.C=NC=N | 46.6 ± 0.5 | 25.3 ± 0.5 |  |
| CN1CN=C(N)C1 | 78.1 ± 0.5 | -17.8 ± 0.5 |  |

---

From C=[N+](C)[O-].N=C=NCF

| product | barrier (kcal/mol) | reaction energy (kcal/mol) | kind |
|---|---|---|---|
| CN(CN=C=N)OCF | 57.6 ± 0.6 | -18.5 ± 0.6 |  |
| C=NC#[NH+].C=N[O-].CF | 96.6 ± 2.1 | 56.5 ± 2.1 | loss of fluoromethane |
| C=[N+]([O-])CN=C=N.CF | 100.3 ± 0.6 | 3.7 ± 0.6 |  |

---

From CC(C)CN=C=N.CS

| product | barrier (kcal/mol) | reaction energy (kcal/mol) | kind |
|---|---|---|---|
| CSC(=N)NCC(C)C | 33.5 ± 0.6 | -23.7 ± 0.6 | addition |
| CC(C)CNC(=N)CS | 71.5 ± 0.6 | -24.5 ± 0.6 | addition |
| CC(C)C/N=C(\N)CS | 85.0 ± 0.7 | -24.2 ± 0.6 | addition |

---

From C/N=C1/CCC(F)=N1

| product | barrier (kcal/mol) | reaction energy (kcal/mol) | kind |
|---|---|---|---|
| CNC1=CCC(F)=N1 | 73.0 ± 0.6 | 5.4 ± 0.6 | [1,3] hydrogen shift |
| CN=C=CCC(=N)F | 82.1 ± 0.6 | 26.2 ± 0.6 |  |
| C/N=C1/C[C@@H]2[C@H](F)N12 | 84.5 ± 2.1 | 47.6 ± 0.6 |  |
| CNC1=NC(F)=CC1 | 87.3 ± 0.6 | 3.1 ± 0.6 | [1,5] hydrogen shift |
| C=NC1=NC(F)CC1 | 89.0 ± 0.6 | 7.4 ± 0.6 | [1,5] hydrogen shift |